Lowest calculated barriers found (gas phase, electronic energies; relative to separate molecules; products apart, ions in contact)

reaction, barrier, reaction energy (eV)
CO[C@@H](F)[C@@]1(C)CC1=C=C=O -> C=C1C(=C=O)[C@@]1(C)[C@H](F)OC | 1.37 ± 0.09 | -0.30 ± 0.03
CC(N)(N)NN.CPC1=C(N)S1 -> CC(N)(N)N[NH3+].CPC1=C([NH-])S1 | 0.83 ± 0.04 | 0.34 ± 0.04
C[C@@H]1NC[C@H]1S.NC#CS -> C[C@@H]1NC[C@H]1S[C@@H](S)[C]N | 1.25 ± 0.03 | -0.28 ± 0.03
C[C@@H]1NC[C@H]1S.NC#CS -> C[C@@H]1NC[C@H]1S[C@@H](N)[C]S | 1.53 ± 0.09 | 0.46 ± 0.03
C[C@@H]1NC[C@H]1S.NC#CS -> C[C@@H]1NC[C@H]1S.NC=C=S | 1.66 ± 0.03 | -0.40 ± 0.03
Oc1ccco1.PCC1C=C1 -> O[C@@]12C=C[C@@H](O1)[C@@H]1[C@@H](CP)[C@@H]12 | 0.62 ± 0.03 | -1.49 ± 0.03
Oc1ccco1.PCC1C=C1 -> O[C@@]1([C@H](P)C2C=C2)C=CCO1 | 2.54 ± 0.03 | -0.50 ± 0.03